Computed reactions and barriers (gas phase, electronic energies; reactants and products apart)

reactant: CN(CO)C[OH:3].CO[C:1]1=[CH:2]CS1
product: CO[C:1]1([O:3]CN(C)CO)SC[CH2:2]1
bonds: broken O3–H4; formed C1–O3, C2–H4
barrier: 36.3 ± 0.8 kcal/mol
reaction energy: -22.9 ± 0.8 kcal/mol

---

reactant: CC(=O)C(C(C)=[CH2:1])=[O:2]
product: CC(=O)C1=C(C)[CH2:1][O:2]1
bonds: formed C1–O2
barrier: 52.8 ± 0.3 kcal/mol
reaction energy: +22.7 ± 0.3 kcal/mol

reactant: C=[C:1](C)[C:2](=O)[C:3](C)=O
product: C=[C:1](C)[C:3](C)=O.[O+]#[C-:2]
bonds: broken C1–C2, C2–C3; formed C1–C3
barrier: 67.7 ± 0.3 kcal/mol
reaction energy: +0.1 ± 0.3 kcal/mol

reactant: C=C(C)C(=O)C([CH3:1])=[O:2]
product: C=C(C)C(=O)C(=[CH2:1])[OH:2]
bonds: broken C1–H3; formed O2–H3
barrier: 71.8 ± 0.3 kcal/mol
reaction energy: +4.6 ± 0.3 kcal/mol

reactant: CC(=[CH2:1])[C:2](=O)[C:3](=O)[CH3:4]
product: CC([CH3:1])=[C:2]=O.O=[C:3]=[CH2:4]
bonds: broken C2–C3, C4–H5; formed C1–H5
barrier: 79.6 ± 0.3 kcal/mol
reaction energy: +30.7 ± 0.3 kcal/mol

reactant: C=C(C)[C:1](=O)[C:2](=O)[CH3:3]
product: C=C(C)[CH:1]=O.O=[C:2]=[CH2:3]
bonds: broken C1–C2, C3–H4; formed C1–H4
barrier: 85.0 ± 0.4 kcal/mol
reaction energy: +26.4 ± 0.3 kcal/mol

---

reactant: Cl[C:2](Cl)=C=C=[CH2:1].N1OC1[CH:4]=[NH:3]
product: Cl[C:2]1(Cl)C#C[CH2:1][NH:3][C@@H:4]1[C@@H]1NO1
bonds: formed C1–N3, C2–C4
barrier: 23.2 ± 0.8 kcal/mol
reaction energy: -6.6 ± 0.8 kcal/mol

reactant: Cl[C:2](Cl)=C=C=[CH2:1].N1OC1[CH:4]=[NH:3]
product: Cl[C:2]1(Cl)C#C[CH2:1][NH:3][C@H:4]1[C@@H]1NO1
bonds: formed C1–N3, C2–C4
barrier: 25.3 ± 0.8 kcal/mol
reaction energy: -5.9 ± 0.8 kcal/mol

reactant: Cl[C:2](Cl)=C=C=[CH2:1].N1OC1[CH:4]=[NH:3]
product: Cl[C:2]1(Cl)C#C[CH2:1][C@H:4]([C@@H]2NO2)[NH:3]1
bonds: formed C1–C4, C2–N3
barrier: 27.5 ± 0.8 kcal/mol
reaction energy: -2.9 ± 0.8 kcal/mol